Retro-[4+2] cycloaddition, calculated reaction energy (gas phase, no zero-point energy; products apart; closed-shell steps only; ±0.7 kcal/mol)

reaction energy in kcal/mol
NOC1=CNOCC1 | C=C(C=N)ON.C=O | -8
C#CC1CC(C)=CN(C)N1 | C#CC=N.C=C(C)/C=N/C | +8
CN(C)C1CN=C=CO1 | C=CN(C)C.N#CC=O | -28
CC1(C)C(=C=O)C2N=CP21 | C1=NC=P1.CC(C)=C=C=O | +62
P[SiH2]C1=C2CCCC21 | C=C.C=C1C=C1[SiH2]P | +33
C[C@@H]1[C@H](C)C(O)=NO[C@@H]1S | C/C=C(/O)N=O.C/C=C\S | +45